Calculated reaction energies (electronic energies, gas phase; relative to separate molecules; ±0.8 kcal/mol)

C[C@]12[C@@H](P)[C@H:3]1[O:2]2.ClC1(CBr)C[NH:1]1>>CC1([O-:2])C(P)[CH:3]1[NH+:1]1CC1(Cl)CBr
broken O2–C3; formed N1–C3
reaction energy -15.7 kcal/mol